Computed reactions and their energies (electronic energies, gas phase; reactants and products apart; machine-learned potential, ±0.6 kcal/mol)

CCCO/N=C\C=O
- C#N.CCCOC=O: ΔE -37 kcal/mol  (loss of hydrogen cyanide)
- CCCO/C=C\N=O: ΔE +17 kcal/mol  ([1,5] shift of a group)
- C=CC.O=C/C=N\O: ΔE +17 kcal/mol  (loss of propene)
- CCCON=C=CO: ΔE +26 kcal/mol  ([1,3] hydrogen shift)
- CCCO[NH+]=C=C[O-]: ΔE +35 kcal/mol  ([1,2] hydrogen shift)

O=C1N=CC/C1=C/S
- OC1=C(C=S)CC=N1: ΔE +1 kcal/mol  ([1,5] hydrogen shift)

O=C(Cl)C1CO1.O=C=C1SC1Br
- O=C(Cl)[C@H]1COC(=O)[C@]12S[C@H]2Br: ΔE -79 kcal/mol

C=CC1CCCS1
- C/C=C\CCC=S: ΔE +17 kcal/mol
- C[C@H]1[C@H]2CS[C@@H]1C2: ΔE +8 kcal/mol
- C[C@@H]1[C@H]2CC[C@@H]1S2: ΔE +7 kcal/mol

CN[SiH2]C(N)C(=O)O
- CN[SiH2]O.NC=C=O: ΔE +17 kcal/mol
- CN1[SiH2]C(N)C1(O)O: ΔE +23 kcal/mol
- CN[SiH2]NCC(=O)O: ΔE -14 kcal/mol
- CN[SiH2]C(N)=C(O)O: ΔE +17 kcal/mol  ([1,3] hydrogen shift)
- CN[SiH2]C=N.O.[C-]#[O+]: ΔE +38 kcal/mol

C=C/C(Cl)=C(/C)OC
- COC1(C)CC=C1Cl: ΔE +7 kcal/mol  (ring closure (ring of 4))
- CC/C=C(/Cl)C(C)=O: ΔE -21 kcal/mol  ([1,5] shift of a group)
- C=C=C(Cl)C=C.CO: ΔE +33 kcal/mol  (loss of methanol)
- C=C=C=C(C)OC.Cl: ΔE +34 kcal/mol  (loss of hydrogen chloride)